Loss of hydrogen fluoride: 15 computed examples (gas phase, no zero-point energy; products apart; closed-shell steps only; from a machine-learned potential, ±0.03 eV)

(reaction energy, barrier; eV)
C=C1O[C@](C)(CO)[C@](N)(F)S1 | C=C1OC(C)(CO)C(=N)S1.F | 0.25 | 1.09
O=C(CC1CCC1)[NH2+][B-](F)(F)F | F.O=C(CC1CCC1)NB(F)F | 1.03 | 1.61
C=NC(F)C1=CCN1 | C1=NCC2CN=C12.F | 0.16 | 1.81
CC[C@](F)(NO)O[C@@H](C)F | CC/C(=N\O)OC(C)F.F | 0.39 | 1.87
C=C(C)C(O)(F)CO | C=C(C)C(=O)CO.F | 0.28 | 1.96
C=C[C@H](C=S)[C@H](O)F | C=CC(C=O)C=S.F | 0.53 | 2.05
C=C[C@H](C=S)[C@H](O)F | C=C/C(C=S)=C\O.F | 0.25 | 2.38
CC(=O)[C@H]1SC[C@@](C)(F)[C@@H]1C | CC(=O)[C@H]1SC=C(C)[C@@H]1C.F | 0.57 | 2.51
CC(=O)[C@H]1SC[C@@](C)(F)[C@@H]1C | CC(=O)C1SCC(C)=C1C.F | 0.52 | 2.56
CC1(C(N)C(=O)F)CC1 | CC1(C(N)=C=O)CC1.F | 1.53 | 2.65
C/N=C(/C(F)CO)N(C)C | C/N=C(/C=C/O)N(C)C.F | 0.47 | 2.93
C[C@]1(F)C=CC[C@H]1O | C=C1C=CCC1O.F | 0.67 | 2.94
C[C@H]1C(=O)[C@@H]1CF | C=C1C(=O)C1C.F | 0.92 | 2.94
CC[C@](C)(F)[Si@H](C)F | CC[C@]1(C)C[Si@@H]1F.F | 1.52 | 3.34
C=C(F)C(N)CO | C#CC(N)CO.F | 1.19 | 3.60